Loss of methylamine: 4 computed examples (gas phase, electronic energies; products apart; closed-shell steps only; from a machine-learned potential)

(barrier, reaction energy; kcal/mol)
CCSC(O)(C=N)CN>>CCSC(=O)C=N.CN  95 ± 1  11 ± 1
CS[C@@H](F)[C@@H](C)CN>>C/C=C(/F)SC.CN  85 ± 2  28 ± 1
CC(Cl)NC1(CN)CC1>>CC(Cl)N=C1CC1.CN  95 ± 2  36 ± 1
CN[C@@H](C)[C@@H](C)SC>>C=CC(C)SC.CN  69 ± 1  18 ± 1